Calculated barriers (gas phase, electronic energies; relative to separate molecules; closed-shell steps only)

**C=C1CCC1CC=O**

| product | barrier (kJ/mol) |
|---|---|
| C1=C2COCCC2C1 | 254 ± 2 |
| CC1CC/C1=C/C=O | 272 ± 1 |
| C[C@@]12CC[C@@H]1C=CO2 | 291 ± 1 |
| C=CC(=C)CCC=O | 299 ± 1 |

**CC1=C(C#N)N1.NC(F)=C=C=O**

| product | barrier (kJ/mol) |
|---|---|
| C[C-]1[NH2+]C1(C#N)C(=C=O)C(=N)F | 46 ± 4 |
| CC1=C(C(=N)C(=C=O)C(=N)F)N1 | 136 ± 4 |

**CC[C@@H]1C[C@]1(F)Cl**

| product | barrier (kJ/mol) |
|---|---|
| C=C(F)C(Cl)CC | 221 ± 9 |
| C/C=C/C(C)(F)Cl | 292 ± 9 |
| CCC1C=C1Cl.F | 336 ± 2 |

**CC(=C=CO)C(C)ON=N**

| product | barrier (kJ/mol) |
|---|---|
| CC(=C=CO)C(C)O.N#N | 99 ± 3 |
| C/C=C(C)/C(=C\O)NN=O | 157 ± 3 |
| C/C=C(C)\C(=C\O)NN=O | 160 ± 3 |
| C=CC(C)=C=CO.N=NO | 264 ± 3 |